Easiest reactions found, calculated (gas phase, no zero-point energy; products apart; closed-shell steps only; from a machine-learned potential)

**CCN1CCC1(C)CC**
→ C=C(C)CC.C=NCC: ΔE = 14.9 ± 0.6 kcal/mol; barrier 63.6 ± 2.1 kcal/mol